Isomers by computed energy, kcal/mol (gas phase, no zero-point energy; best shapes found; ±0.5 kcal/mol)

CC1NC(=O)NS1  0
CC(N=C=O)SN  9
CC1N=C(O)NS1  12
C/C=N/C(=O)SN  15
C/C(=N\C=O)SN  18

---

CO/C=[S+]/C=N/CBr  0
COC[S+]=C=NCBr  0
C=[O+]CS/C=N/CBr  20

---

CC1CC1=C=O  0
C/C=C1C=C\1O  27
CC1=CC=C1O  31
C[C@@H]1C2=C(O)[C@@H]21  44

---

F[C@@H]1C[C@@H]2CC[C@H]1C2(F)F  0
FC(F)[C@@H]1CCC=C[C@H]1F  9
C=C/C=C(/F)C(C)C(F)F  30
C=CCC(F)C(=C)C(F)F  34
FC(F)[C@]12CC[C@H]1C[C@H]2F  37

---

CCCC(C)C(C)=O  0
CCC(CC)C(C)=O  0
C=C(O)C(C)CCC  11
CC[C@@H]1[C@H](C)[C@@]1(C)O  22

---

CC(=O)[C@@H]1C=CCC[C@H]1CC(=O)O  0
O=CC[C@@H]1C=CCC[C@H]1CC(=O)O  8
O=C(O)C[C@@H]1CCC=C[C@H]1[C@H]1CO1  28
CC/C=C\C(=C\CC(=O)O)C1CO1  50